CC(=O)/C=C/CN with 6 partners: lowest computed barriers found (gas phase, electronic energies; relative to separate molecules; products in contact; machine-learned potential, ±0.7 kcal/mol)

| partner | products | barrier (kcal/mol) | reaction energy (kcal/mol) |
|---|---|---|---|
| methyl azide | CC(=O)[C@H]1N=NN(C)[C@@H]1CN | 14.9 | -29.1 |
| hydroxylamine | C/C(O)=C/C(CN)ON | 19.8 | -8.0 |
| vinyl alcohol | CC(=O)CC(CN)CC=O | 24.7 | -31.7 |
| formic acid | CC(=O)CC(CN)OC=O | 32.2 | -15.6 |
| 2-methoxybutadiene | C=C[C@](C)(OC)[C@@H](/C=C\N)C(C)=O | 32.7 | -20.6 |
| trimethylamine | C/C([O-])=C/CCN.C=[N+](C)C | 45.3 | +35.3 |